Calculated reactions, lowest barriers found (gas phase, electronic energies; reactants and products apart; closed-shell steps only)

reaction, reaction energy, barrier (kJ/mol)
C[SiH2]C1(NO)CO1 >> C[SiH2]/C(CO)=N\O  -104 ± 2  145 ± 2
C[SiH2]C1(NO)CO1 >> C[SiH2]O.N=C1CO1  -195 ± 2  171 ± 2
C[SiH2]C1(NO)CO1 >> C/[SiH]=C(\CO)NO  35 ± 2  198 ± 2
C[SiH2]C1(NO)CO1 >> C[SiH2]/C(CO)=N/O  -102 ± 2  220 ± 2
C[SiH2]C1(NO)CO1 >> C=C(NO)O[SiH2]C  -173 ± 2  226 ± 9
C[SiH2]C1(NO)CO1 >> CO/C(=N/O)[SiH2]C  -84 ± 2  294 ± 2
CC=C=C(C)C(N)(N=O)OC >> C=O.CC=C=C(C)/C(N)=N/O  -56 ± 3  162 ± 3
CC=C=C(C)C(N)(N=O)OC >> CC=C=C(C)C(=N)N=O.CO  62 ± 9  245 ± 3
c1ccc(CC2CCN2)cc1 >> C=C.N=CCc1ccccc1  55 ± 3  247 ± 9
c1ccc(CC2CCN2)cc1 >> C=CCc1ccccc1.C=N  69 ± 3  264 ± 9
c1ccc(CC2CCN2)cc1 >> NCC/C=C/c1ccccc1  -41 ± 3  278 ± 3
c1ccc(CC2CCN2)cc1 >> C1=NCC1.C=C1C=CC=CC1  223 ± 3  282 ± 3
c1ccc(CC2CCN2)cc1 >> C1=C[C@@H]2C[C@@H]3CCN3[C@H]2C=C1  118 ± 3  384 ± 3
C=NC1(Cl)OC1[S+]1[BH2-]C1 >> C=NC(=O)C(Cl)[S+]1[BH2-]C1  -107 ± 3  114 ± 3
C=NC1(Cl)OC1[S+]1[BH2-]C1 >> O=C/C(Cl)=N\C[S+]1[BH2-]C1  -79 ± 3  139 ± 3
CCNC(=N)N.CPCC=O >> CCNC(=N)NC(O)CPC  -70 ± 3  143 ± 3
CCNC(=N)N.CPCC=O >> CCNC(=N)NC=O.CPC  -30 ± 3  305 ± 3
CCN1C/C1=C1/CCC=C1C >> CC/N=C1/CC12CCC=C2C  -10 ± 3  164 ± 9